Calculated reactions and barriers (electronic energies, gas phase; products apart; closed-shell steps only)

reactant: ClC1=NN[CH2:2][CH2:1]1
product: ClC([N-][NH+]=[CH2:2])=[CH2:1]
bonds: broken C1–C2
barrier: 65 ± 1 kcal/mol
reaction energy: 33 ± 1 kcal/mol

reactant: ClC1=[N:2][NH:1]CC1
product: Cl[C-]1CC[N:1]=[NH+:2]1
bonds: broken N1–H3; formed N2–H3
barrier: 68 ± 1 kcal/mol
reaction energy: 26 ± 1 kcal/mol

reactant: Cl[C:2]1=N[NH:1][CH2:3]C1
product: Cl[C:2]1(N=[NH:1])C[CH2:3]1
bonds: broken N1–C3; formed C2–C3
barrier: 72 ± 2 kcal/mol
reaction energy: 27 ± 1 kcal/mol

reactant: ClC1=N[NH:1][CH2:3][CH2:2]1
product: Cl/C(N=[NH:1])=[CH:2]/[CH3:3]
bonds: broken N1–C3, C2–H4; formed C3–H4
barrier: 84 ± 1 kcal/mol
reaction energy: 17 ± 1 kcal/mol

reactant: Cl[C:2]1=N[NH:1]CC1
product: Cl[CH:2]1CC[N:1]=N1
bonds: broken N1–H3; formed C2–H3
barrier: 108 ± 2 kcal/mol
reaction energy: 2 ± 1 kcal/mol

reactant: O=C[CH2:4][O:3][S:1](=O)(c1ccccc1)=[O:2]
product: O=C[CH:4]=[O:3].O=[S:1](c1ccccc1)[OH:2]
bonds: broken S1–O3, C4–H5; formed O2–H5
barrier: 65 ± 1 kcal/mol
reaction energy: 25 ± 1 kcal/mol

reactant: O=S(OC[CH:3]=[O:4])(c1cccc[cH:1]1)=[O:2]
product: O=S12=C3C=CC=C[CH:1]3[O:4][CH:3](CO1)[O:2]2
bonds: formed C1–O4, O2–C3
barrier: 68 ± 1 kcal/mol
reaction energy: 65 ± 1 kcal/mol

reactant: O=S(=O)(OC[CH:3]=O)c1c[cH:1]cc[cH:2]1
product: O=S1(=O)OC[C:3](=O)[CH:1]2C=C[CH2:2]C1=C2
bonds: broken C3–H4; formed C1–C3, C2–H4
barrier: 74 ± 1 kcal/mol
reaction energy: 40 ± 1 kcal/mol

reactant: O=C[CH2:3]OS(=O)(c1cccc[cH:1]1)=[O:2]
product: O=C[CH:3]1OS(=O)([OH:2])=C2C=CC=C[CH:1]21
bonds: broken C3–H4; formed C1–C3, O2–H4
barrier: 79 ± 1 kcal/mol
reaction energy: 62 ± 1 kcal/mol

reactant: C#CCC[CH:1]([F:2])[NH:3]OC
product: C#CCC/[CH:1]=[N:3]\OC.[FH:2]
bonds: broken C1–F2, N3–H4; formed F2–H4
barrier: 45 ± 1 kcal/mol
reaction energy: 5 ± 1 kcal/mol

reactant: C#CCC[CH:1]([F:2])[NH:3]OC
product: C#CCC/[CH:1]=[N:3]/OC.[FH:2]
bonds: broken C1–F2, N3–H4; formed F2–H4
barrier: 50 ± 1 kcal/mol
reaction energy: 5 ± 1 kcal/mol

reactant: C#CC[CH2:1][CH:2](NOC)[F:3]
product: C#CC/[CH:1]=[CH:2]/NOC.[FH:3]
bonds: broken C1–H4, C2–F3; formed F3–H4
barrier: 54 ± 1 kcal/mol
reaction energy: 18 ± 1 kcal/mol

reactant: C#CCC[CH:1](F)[NH:2][O:3]C
product: C#CCC[C:1](F)=[NH:2].C[OH:3]
bonds: broken C1–H4, N2–O3; formed O3–H4
barrier: 60 ± 2 kcal/mol
reaction energy: -25 ± 1 kcal/mol

reactant: BP(OC)/[C:1](C)=N/C(OC)=[CH2:2]
product: BP(OC)[C:1]1(C)N=C(OC)[CH2:2]1
bonds: formed C1–C2
barrier: 36 ± 1 kcal/mol
reaction energy: -4 ± 1 kcal/mol

reactant: BP(OC)/C(=N/[C:2](=C)[O:3]C)[CH3:1]
product: BP(OC)C(N=[C:2]=C)=[CH2:1].C[OH:3]
bonds: broken C1–H4, C2–O3; formed O3–H4
barrier: 58 ± 1 kcal/mol
reaction energy: 30 ± 1 kcal/mol

reactant: BP(OC)/[C:1](C)=N/[C:2](=C)[O:3][CH3:4]
product: BP(OC)[CH:1](C)N=[C:2]=C.[O:3]=[CH2:4]
bonds: broken C2–O3, C4–H5; formed C1–H5
barrier: 62 ± 1 kcal/mol
reaction energy: 27 ± 1 kcal/mol

reactant: COC(/[N:3]=[C:2](\C)P(OC)[BH2:1])=[CH2:4]
product: CO/C(=[N+:3]1/[BH-:1]2P(OC)[C:2]21C)[CH3:4]
bonds: broken B1–H5; formed B1–C2, B1–N3, C4–H5
barrier: 71 ± 1 kcal/mol
reaction energy: -14 ± 1 kcal/mol

reactant: BP(OC)/[C:1](=N/C(OC)=[CH2:3])[CH3:2]
product: BP(OC)[CH:1]1N=C(OC)[CH2:3][CH2:2]1
bonds: broken C2–H4; formed C1–H4, C2–C3
barrier: 95 ± 2 kcal/mol
reaction energy: -23 ± 1 kcal/mol